Loss of nitrogen, calculated (gas phase, no zero-point energy; products apart; from a machine-learned potential)

(barrier, reaction energy; kcal/mol)
COC(C)(N=N)C1=CC1 → C[OH+]/C(C)=C1\[CH-]C1.N#N: 31.6 ± 0.7, 19.1 ± 0.6
CC#CCN=N → CC#CC.N#N: 41.0 ± 2.0, -58.4 ± 0.4
CC#CCN=N → C=C=CC.N#N: 9.7 ± 0.4, -54.3 ± 0.4
NC[C@H]1N=CO[C@@H]1/N=N\Cl → N#N.NC[C@H]1N=CO[C@H]1Cl: 9.2 ± 0.7, -59.1 ± 0.7